Loss of water, calculated (gas phase, no zero-point energy; closed-shell steps only)

(barrier; kJ/mol)
CN/C(S)=C(/C)NO | C/N=C(\S)C(C)=N.O | 71 ± 2
C=C(C)SC(C)NO | C=C(C)SC(C)=N.O | 260 ± 2
CC[C@](O)(C=N)[C@@H](C)/N=C/O | CC/C(C=N)=C(C)/N=C/O.O | 319 ± 3
C[C@H](C(N)N)[C@@H](O)S | CC(C=S)C(N)N.O | 142 ± 2
C[C@H]1[C@H](Cl)N1O | CC1=NC1Cl.O | 280 ± 2
CC[C@]1(F)[C@H](Br)N1O | CCC1(F)N=C1Br.O | 265 ± 2
C/C(=N\C(=N)O)C1(C)OC1=O | C=C(N=C=N)C1(C)OC1=O.O | 247 ± 3
C=C1N[C@H](C)C[C@@H]1O | C=C1C=CC(C)N1.O | 283 ± 2
CC[SiH](CCO)N=O | C=C[SiH](CC)N=O.O | 268 ± 9